Addition, calculated (electronic energies, gas phase; relative to separate molecules; closed-shell steps only)

barrier, reaction energy in kJ/mol
CC1C=CC1=S.S=C1CCC=N1>>C[C@@H]1C[C@@H](N2C=CCC2=S)C1=S  147 ± 4  -137 ± 4
CC=C=CN=O.ClC1=CCSC1>>CC=C=C=NO[C@@H]1CSC[C@H]1Cl  176 ± 4  -78 ± 4
CC(=O)OS.O=C=C1CP1>>CC(O)(OS)C(=O)C1=PC1  157 ± 3  -3 ± 3
CC(=S)CCl.C[Si]1(O)CC1>>CC(S)(CCl)O[Si]1(C)CC1  132 ± 3  -53 ± 3
C=NC(N)C=O.CC1=CCO1>>C=N[C@@H](N)CO[C@@]1(C)C=CO1  177 ± 3  -47 ± 3
C=C(C)SNS.CCP/C=C/N>>C=C(CC(CN)PCC)SNS  172 ± 4  -57 ± 4
C=NSCOC.Cc1cc(S)co1>>C=NSCOCC1(C)C=C(S)CO1  264 ± 4  -30 ± 4
C/C(Cl)=N/CN.N#CCC(N)O>>C[C@@](Cl)(/N=C/N)C(=N)C[C@@H](N)O  182 ± 4  -64 ± 4
CC(=N)SN=O.S=NC1CN1>>C=C(NN(S)C1CN1)SN=O  156 ± 9  6 ± 9
COC(O)CBr.N#CCC(=N)Cl>>COC(CBr)OC(=N)CC(=N)Cl  237 ± 4  -37 ± 4
CNCC(C)=S.ONC(=S)Cl>>CNCC(C)(S)S/C(Cl)=N\O  105 ± 3  -44 ± 3